Calculated start, saddle point and product (gas phase, no zero-point energy; ±0.6 kcal/mol)

C/C=C1/S[C@H](O)[C@H]1F → C/C=C(/S)C(F)C=O

Start (Å)
C -0.966 -1.204 -1.892
C -0.113 -1.485 -0.694
C 0.203 -0.578 0.226
S 1.183 -0.668 1.699
C 1.056 1.155 1.377
O 0.805 1.977 2.460
C -0.068 0.894 0.367
F 0.020 1.644 -0.783
H -1.212 -0.148 -1.970
H -1.894 -1.775 -1.843
H -0.453 -1.502 -2.806
H 0.261 -2.493 -0.569
H 1.952 1.521 0.885
H 0.069 1.606 2.955
H -1.041 1.095 0.823

Saddle point (Å), 43 kcal/mol above the start
C 0.576 0.997 1.988
C -0.002 -0.296 1.513
C -0.271 -0.614 0.238
S -0.934 -2.128 -0.331
C -0.437 -0.308 -2.187
O 0.277 -1.270 -2.638
C -0.100 0.362 -0.888
F -0.928 1.463 -0.759
H 0.815 1.673 1.170
H 1.483 0.819 2.566
H -0.126 1.509 2.648
H -0.258 -1.032 2.266
H -1.111 0.194 -2.876
H 0.293 -1.925 -1.793
H 0.929 0.734 -0.970

Product (Å), 1 kcal/mol from the start
C 0.931 0.939 1.826
C 0.216 -0.297 1.390
C -0.364 -0.525 0.205
S -1.337 -1.994 -0.016
C -0.261 -0.163 -2.285
O 0.675 -0.851 -2.602
C -0.372 0.475 -0.912
F -1.551 1.212 -0.892
H 0.911 1.733 1.086
H 1.971 0.710 2.060
H 0.476 1.322 2.740
H 0.146 -1.090 2.126
H -1.092 0.065 -2.972
H -0.597 -2.533 -0.994
H 0.455 1.177 -0.807

Bond lengths, start to saddle to product (Å; atoms in order): S4–C5 1.86, 2.65, 3.11; O6–H14 0.96, 1.07, 2.65; S4–H14 2.83, 1.92, 1.34